Easiest reactions found, calculated (electronic energies, gas phase; products apart, ions in contact; closed-shell steps only; machine-learned potential)

reaction, reaction energy, barrier (kJ/mol)
CC(=O)N/C=C/[N+](C)(C)C(C)=O>>C.CC(=O)[N+](C)(C)/C=C/N=C=O  +108 ± 4  358 ± 4
OCc1nccc(-c2ccc(Cl)cc2)n1>>C=O.Clc1ccc(-c2ccncn2)cc1  +102 ± 4  472 ± 4
CC(=O)Nc1nccc(-c2ccco2)n1>>CC(=O)/N=c1\nccc(-c2ccco2)[nH]1  +76 ± 4  205 ± 4
CC(=O)Nc1nccc(-c2ccco2)n1>>C.O=C=Nc1nccc(-c2ccco2)n1  +60 ± 4  356 ± 4
C/C=C(/C(=O)C(=O)P)C(C)C>>C/C=C(/C(=O)C(O)=P)C(C)C  -4 ± 3  204 ± 3
C/C=C(/C(=O)C(=O)P)C(C)C>>C.C=C/C(=C/C)C(=O)C(=O)P  +93 ± 3  335 ± 3
CCO[C@](C)(Cl)[C@](C)(Cl)Br>>C=C(OCC)C(C)(Cl)Br.Cl  +75 ± 3  175 ± 3
CCO[C@](C)(Cl)[C@](C)(Cl)Br>>C=C(Br)C(C)(Cl)OCC.Cl  +76 ± 3  234 ± 3
CCO[C@](C)(Cl)[C@](C)(Cl)Br>>Br.C=C(Cl)C(C)(Cl)OCC  +80 ± 3  236 ± 3
CCO[C@](C)(Cl)[C@](C)(Cl)Br>>C=C.C[C@@](O)(Cl)[C@](C)(Cl)Br  +71 ± 3  274 ± 3
CCO[C@](C)(Cl)[C@](C)(Cl)Br>>CC(=O)C(C)(Cl)Br.CCCl  +12 ± 3  295 ± 3
CCO[C@](C)(Cl)[C@](C)(Cl)Br>>C=C(Cl)C(C)(Cl)Br.CCO  +96 ± 3  315 ± 3
O=C(Br)C1=COO1>>O=CC(=O)C(=O)Br  -305 ± 2  58 ± 9
O=C(Br)C1=COO1>>O=C=C(C=O)OBr  -129 ± 2  66 ± 9
O=C(Br)C1=COO1>>O=CC1=C(Br)OO1  +51 ± 2  140 ± 9